Computed activation energies (gas phase, no zero-point energy; from a machine-learned potential)

C/C([O-])=C/O

| product | barrier (kcal/mol) | kind |
|---|---|---|
| C/C(O)=C/[O-] | 8.5 ± 0.2 | [1,4] hydrogen shift |
| [CH2-]/C(O)=C/O | 50.3 ± 0.2 | [1,3] hydrogen shift |
| C=C([O-])CO | 61.0 ± 0.2 | [1,3] hydrogen shift |
| C/C=C(\[O-])O | 82.2 ± 0.3 |  |

---

CC(=O)O/C=C(/C)[O-]

| product | barrier (kcal/mol) | kind |
|---|---|---|
| C=C([O-])O/C=C(/C)O | 19.6 ± 0.3 | [1,6] hydrogen shift |
| C=C([O-])OCC(C)=O | 29.6 ± 0.3 | [1,4] hydrogen shift |
| [CH2-]/C(O)=C/OC(C)=O | 50.5 ± 0.3 | [1,3] hydrogen shift |
| C=C(O)O/C=C(/C)[O-] | 67.0 ± 0.3 | [1,3] hydrogen shift |
| CC(=O)O/[C-]=C(/C)O | 94.4 ± 0.5 |  |

---

O=C(Cl)/C(Cl)=N\CS

| product | barrier (kcal/mol) | kind |
|---|---|---|
| O=C(Cl)/C(Cl)=[NH+]\C[S-] | 38.0 ± 0.6 | [1,3] hydrogen shift |
| O/C(Cl)=C(Cl)\N=C/S | 44.2 ± 0.6 | [1,5] hydrogen shift |